Calculated start, saddle point and product (gas phase, electronic energies; ±0.5 kcal/mol)

CO/C(SC)=C(\C)C(C)N=O → CO[C@@]1(SC)ON=C(C)[C@H]1C

24
reactant, positions in Å
C -0.834 -2.808 -0.295
O -0.948 -1.608 0.467
C 0.006 -0.665 0.188
S 1.679 -1.120 0.516
C 1.491 -1.783 2.186
C -0.348 0.527 -0.322
C -1.753 0.784 -0.782
C 0.656 1.617 -0.514
C 0.134 3.028 -0.292
N 1.294 1.627 -1.891
O 1.119 0.628 -2.538
H -1.661 -3.440 0.012
H 0.114 -3.309 -0.099
H -0.906 -2.589 -1.362
H 2.465 -2.168 2.476
H 1.186 -1.001 2.877
H 0.764 -2.589 2.196
H -2.242 1.533 -0.159
H -1.752 1.165 -1.805
H -2.346 -0.124 -0.747
H 1.523 1.443 0.130
H -0.661 3.271 -0.994
H -0.257 3.132 0.719
H 0.939 3.745 -0.433

24
transition state, 53.6 kcal/mol above the reactant
C -0.548 -2.878 -0.789
O -0.890 -1.662 -0.124
C 0.052 -0.686 -0.142
S 1.731 -1.102 0.169
C 1.485 -1.832 1.816
C -0.423 0.616 -0.098
C -1.887 0.919 0.044
C 0.484 1.724 -0.602
C 0.111 3.166 -0.395
N 1.259 1.451 -1.689
O 1.497 0.264 -1.978
H -1.439 -3.494 -0.742
H 0.284 -3.380 -0.299
H -0.282 -2.674 -1.825
H 2.464 -2.169 2.146
H 1.104 -1.090 2.515
H 0.809 -2.683 1.781
H -2.032 1.883 0.528
H -2.355 0.969 -0.941
H -2.386 0.152 0.627
H 0.543 1.180 0.577
H -0.795 3.435 -0.940
H -0.048 3.397 0.657
H 0.924 3.787 -0.761

24
product, -33.5 kcal/mol relative to the reactant
C -0.235 -2.655 -1.330
O -0.598 -1.538 -0.521
C 0.366 -0.561 -0.399
S 1.889 -1.137 0.443
C 1.147 -1.727 1.976
C -0.232 0.694 0.256
C -1.757 0.728 0.306
C 0.315 1.739 -0.672
C 0.206 3.205 -0.453
N 0.859 1.274 -1.730
O 0.829 -0.136 -1.684
H -1.081 -3.332 -1.292
H 0.657 -3.142 -0.936
H -0.054 -2.340 -2.356
H 1.960 -2.104 2.591
H 0.649 -0.921 2.513
H 0.440 -2.529 1.778
H -2.089 1.688 0.700
H -2.178 0.592 -0.688
H -2.138 -0.061 0.948
H 0.174 0.825 1.258
H -0.839 3.507 -0.378
H 0.698 3.484 0.478
H 0.671 3.739 -1.277

Bond lengths, start to saddle to product (Å; atoms in order): C8–H21 1.09, 1.30, 2.14; C3–O11 3.22, 2.52, 1.43; C6–H21 2.13, 1.31, 1.09


O=C=C1C=CCCO1 → O=CC1=CC=CCO1 ([1,5] hydrogen shift)

14
reactant, positions in Å
O -0.020 -3.713 0.730
C -0.055 -2.566 0.535
C -0.139 -1.246 0.398
C 0.770 -0.329 1.054
C 0.726 0.977 0.759
C -0.206 1.491 -0.300
C -0.636 0.350 -1.205
O -1.128 -0.750 -0.431
H 1.465 -0.728 1.779
H 1.381 1.669 1.271
H 0.287 2.255 -0.903
H -1.084 1.958 0.150
H 0.205 0.011 -1.816
H -1.460 0.633 -1.855

14
transition state, 57.5 kcal/mol above the reactant
O -1.420 -1.996 1.744
C -0.794 -1.398 0.949
C 0.315 -1.375 0.002
C 1.301 -0.506 0.590
C 0.966 0.833 0.523
C -0.260 1.120 -0.122
C -0.425 0.424 -1.426
O -0.194 -1.019 -1.213
H 2.022 -0.881 1.300
H 1.479 1.560 1.137
H -0.770 2.059 0.034
H -1.025 -0.087 0.646
H 0.329 0.736 -2.146
H -1.419 0.541 -1.851

14
product, -12.1 kcal/mol relative to the reactant
O -0.399 -2.769 1.716
C -0.930 -2.061 0.891
C -0.349 -0.794 0.406
C 0.753 -0.218 0.926
C 1.081 1.131 0.509
C 0.497 1.618 -0.595
C -0.365 0.690 -1.398
O -1.108 -0.195 -0.551
H 1.290 -0.741 1.702
H 1.742 1.734 1.114
H 0.654 2.630 -0.937
H -1.901 -2.317 0.440
H 0.249 0.082 -2.074
H -1.109 1.223 -1.983

Bond lengths, start to saddle to product (Å; atoms in order): C6–H12 1.09, 1.62, 4.72; C2–H12 4.66, 1.36, 1.10


C=C(CC)/N=C\N → CC/C(C)=N/C=N ([1,5] hydrogen shift)

17
reactant, positions in Å
C 1.349 0.091 0.968
C 0.310 -0.093 0.141
C -0.472 -1.375 0.096
C -0.220 -2.153 -1.193
N -0.084 0.836 -0.841
C -0.421 2.019 -0.499
N -0.409 2.576 0.753
H 1.935 0.999 0.945
H 1.655 -0.699 1.639
H -0.208 -1.981 0.962
H -1.536 -1.137 0.171
H -0.449 -1.538 -2.060
H -0.837 -3.049 -1.229
H 0.825 -2.455 -1.256
H -0.738 2.702 -1.280
H -0.267 1.952 1.531
H -1.018 3.356 0.910

17
transition state, 30.4 kcal/mol above the reactant
C 0.828 0.304 1.210
C -0.011 -0.055 0.124
C -0.529 -1.460 -0.017
C 0.051 -2.117 -1.269
N -0.495 0.805 -0.775
C -0.552 2.099 -0.413
N -0.002 2.613 0.663
H 1.719 0.875 0.966
H 0.998 -0.464 1.955
H -0.265 -2.037 0.869
H -1.615 -1.428 -0.099
H -0.214 -1.536 -2.148
H -0.336 -3.128 -1.385
H 1.138 -2.172 -1.209
H -1.183 2.716 -1.045
H 0.291 1.527 1.411
H -0.407 3.505 0.922

17
product, 0.8 kcal/mol relative to the reactant
C 0.999 0.285 0.950
C -0.253 0.040 0.156
C -0.744 -1.379 0.113
C 0.024 -2.203 -0.920
N -0.910 0.917 -0.498
C -0.563 2.264 -0.477
N -0.500 2.940 0.602
H 1.482 1.221 0.686
H 1.692 -0.545 0.814
H -0.626 -1.827 1.102
H -1.802 -1.369 -0.135
H -0.145 -1.804 -1.919
H -0.306 -3.240 -0.906
H 1.097 -2.193 -0.727
H -0.448 2.692 -1.473
H 0.742 0.333 2.009
H -0.322 3.916 0.382

Bond lengths, start to saddle to product (Å; atoms in order): N7–H16 1.01, 1.35, 3.21; C1–H16 2.53, 1.35, 1.09